Isomers, calculated energies in kcal/mol (gas phase, electronic energies; best shapes found; ±0.6 kcal/mol)

| isomer | energy |
|---|---|
| CO/C(P)=C(/C)CC(=O)Cl | 0.0 |
| CO[C@]1(Cl)C[C@]1(C)C(=O)P | 14.8 |
| CO[C@]1(Cl)C[C@]1(C)C(O)=P | 21.8 |
| CO[C@]1(Cl)C[C@]1(C)[C@@H]1OP1 | 22.5 |

| isomer | energy |
|---|---|
| CC/C(=C\O)CC(=O)Br | 0.0 |
| C=C1C[C@](Br)(OC)[C@@H]1O | 32.5 |
| C=C(C=O)C[C-](Br)[OH+]C | 84.5 |

| isomer | energy |
|---|---|
| C=C(N=N)/C(C)=C/C | 0.0 |
| C/C=C(\C)C1=NNC1 | 1.2 |
| CC/C(C)=C1/CN=N1 | 4.4 |

| isomer | energy |
|---|---|
| C[C@]12C=CC[C@@H]1OCNC=N2 | 0.0 |
| CC1(/N=C\NCO)C=CC=C1 | 13.5 |
| CC1=N\C=N/COCC/C=C\1 | 18.3 |

| isomer | energy |
|---|---|
| [C-]#[N+]C(C)(C)CBr | 0.0 |
| CC(C)=N/C=C/Br | 1.1 |
| CC1(C)N=CC1Br | 5.9 |

| isomer | energy |
|---|---|
| C[Si@H]1NC[C@@H](Br)[C@H]1C=O | 0.0 |
| C[SiH2][C@]1(C=O)NC[C@H]1Br | 46.6 |
| C[SiH-][C@]1(C=O)[NH2+]C[C@H]1Br | 86.6 |

| isomer | energy |
|---|---|
| C=NC(C)=C=C(N)C(O)Br | 0.0 |
| CC1=C(C(=N)C(O)Br)N1C | 29.0 |
| C=C1[C-](C(=N)C(O)Br)[NH+]1C | 38.7 |

| isomer | energy |
|---|---|
| CCC1(Br)OCC=C1Cl | 0.0 |
| CCC1(Cl)OCC=C1Br | 0.8 |
| C=CC(Cl)(Br)C(=O)CC | 6.0 |

| isomer | energy |
|---|---|
| C#Cc1cnc(O)o1 | 0.0 |
| C#CC#CNC(=O)O | 16.0 |
| C#Cc1[c-][nH+]c(O)o1 | 49.5 |

| isomer | energy |
|---|---|
| O=C(O)CNCCCl | 0.0 |
| OC1(Cl)CNCCO1 | 10.6 |
| CNCCOC(=O)Cl | 13.4 |
| C=CNCC(O)(O)Cl | 16.6 |
| O=C(Cl)CNCCO | 17.2 |
| OCCN/C=C(\O)Cl | 32.0 |